Ring closure (ring of 6), calculated barrier (gas phase, electronic energies; closed-shell steps only; ±0.7 kcal/mol)

barrier in kcal/mol
C=C(C)/C=C/C(OC(C)=O)=[O+]/C → C=C(C)C1C=C(OC)OC(C)=[O+]1: 21
C=C=C=C(N)C(=C)C(=C)C → C=C(C)C1=C(N)C#CCC1: 41
O=C(F)C#C/N=C1\CN1 → FC1=C=C=NC2(CN2)O1: 52
C=C=C(C#N)C#C/N=N/N → C=C1C(C#N)=C=C=NN1N: 54
C=C(Cl)C#CC1=C(C)CO1 → CC12COC1=C=C=C(Cl)C2: 73